Lowest calculated barriers found (gas phase, no zero-point energy; from a machine-learned potential)

product, barrier, reaction energy (eV)

From CC(=O)[C@@H]1[C@@H]2[C@@H](CO)[C@H]12
CC(=O)/C=C/C=C/CO	2.16 ± 0.09	-1.36 ± 0.02
C/C(O)=C/C1C=C1CO	2.38 ± 0.02	+0.55 ± 0.02